Addition, calculated (electronic energies, gas phase; relative to separate molecules; closed-shell steps only)

barrier, reaction energy in kJ/mol
- C#N.CN(C)/C=C/O → CN(C)C(C=N)C=O: 87 ± 2, -61 ± 2
- CN(C)/C=C/c1ccco1.NO → CN(C)C(Cc1ccco1)NO: 205 ± 4, -55 ± 4
- C=CO.O=C=CC1CO1 → C=COC(=O)CC1CO1: 166 ± 2, -152 ± 2
- C#[N+][O-].O=C=C[N+](=O)[O-] → O=C=C=[N+]([O-])O/C=N\O: 125 ± 3, 17 ± 3
- CS.O=C=Cc1ccco1 → CS/C(O)=C/c1ccco1: 126 ± 3, -90 ± 3
- Cc1ccc(C=C=O)cc1.F → Cc1ccc(CC(=O)F)cc1: 133 ± 3, -118 ± 3
- CS(=O)C=C=O.Cl → CS(=O)CC(=O)Cl: 72 ± 2, -104 ± 2
- C=CO.O=C=CC1CC1 → CC(O)OC#CC1CC1: 177 ± 2, 25 ± 2
- C=C/C=C/OC.CS(=O)(=O)C=C=O → C/C=C\C(CS(=O)(=O)C=C=O)OC: 212 ± 4, -66 ± 4
- BrC1=NOCC1.SC=C=CCl → S[C@@H](C#CCl)N1OCC[C@@H]1Br: 167 ± 3, -15 ± 3
- CP(C)C.CP(C)C=C=O → CP(C)CC(=O)CP(C)C: 267 ± 3, -101 ± 3
- C=CN(C)C.P → CN(C)CCP: 225 ± 2, -84 ± 2
- CN(C)/C=C/O.P → CN(C)CC(O)P: 203 ± 9, -95 ± 2
- BO.O=C=CC1CC1 → BOC(=O)CC1CC1: 150 ± 2, -125 ± 2
- CC(=O)C=C=O.c1cc[nH]c1 → C/C(O)=C\C(=O)c1cc[nH]c1: 288 ± 3, -86 ± 3
- C=CC=C.COCC=C=O → C=CCCOC#CCOC: 219 ± 2, 80 ± 2
- C=C(C)/C=C/N(C)C.O=CO → CC(C)=CC(C(=O)O)N(C)C: 162 ± 3, -77 ± 3
- BO.CC(=O)CC=C=O → CC(CC=C=O)OBO: 52 ± 3, -211 ± 3
- C#CCC=C=O.C=P → C=PC(=C)CC=C=O: 128 ± 2, -181 ± 2
- C=C=O.COO → COOCC=O: 277 ± 2, -59 ± 1
- Br.O=C=COc1ccccc1 → O=C(Br)COc1ccccc1: 45 ± 3, -159 ± 3
- C=P.N#Cc1ccc(C=C=O)cc1 → CPC1C=C(C#N)C=CC1=C=C=O: 132 ± 4, 44 ± 4
- N#CC=C=O.c1c[nH]cn1 → O=C=C=C=NC1CN=CN1: 171 ± 3, 66 ± 3
- CO.O=C=Cc1ccncc1 → COC(=O)Cc1ccncc1: 143 ± 3, -157 ± 3
- C=CO.O=C=COC(F)(F)F → CC(O)OC#COC(F)(F)F: 160 ± 3, 37 ± 3